Easiest computed reactions found for NCC1=CC(=O)C=CC1=O, by partner (gas phase, no zero-point energy; relative to separate molecules; ±4 kJ/mol)

| partner | products | barrier (kJ/mol) | reaction energy (kJ/mol) |
|---|---|---|---|
| methylborane | CB[C@@H]1C(=O)C=CC(=O)[C@H]1CN | -2 | -120 |
| nitrone | CN1C[C@@H]2C(=O)C=C(CN)C(=O)[C@@H]2O1 | 32 | -98 |
| formonitrile oxide | NCC1=CC(=O)[C@@H]2C=NO[C@@H]2C1=O | 41 | -152 |
| phosphaethene | CPC1C(=O)C=CC(=O)/C1=C/N | 65 | -159 |
| vinyl alcohol | NCC1=CC(O)(CC=O)C=CC1=O | 66 | -75 |
| 1,3-butadiene | NCC1=CC(=O)[C@@H]2CC=CC[C@@H]2C1=O | 69 | -167 |
| dimethylamine | CN(C)C1CC(=O)C=C(CN)C1=O | 154 | -62 |
| ammonia | NCC1=CC(=O)C=CC1(N)O | 157 | -28 |
| formic acid | NCC1=CC(=O)CC(OC=O)C1=O | 159 | -38 |